Easiest reactions found, calculated (gas phase, electronic energies; relative to separate molecules)

C#CC1(C)SS1.CC(Br)CP

| product | barrier (kcal/mol) | reaction energy (kcal/mol) |
|---|---|---|
| C=C(PCC(C)Br)C1(C)SS1 | 45.4 ± 0.8 | -41.6 ± 0.8 |
| CC(Br)CP/C=C/C1(C)SS1 | 49.2 ± 0.8 | -45.1 ± 0.8 |
| C[C@@H](Br)CP1C[C@H]1C1(C)SS1 | 49.4 ± 2.2 | -49.1 ± 0.8 |
| C=C(C(C)(Br)CP)C1(C)SS1 | 79.9 ± 2.2 | -35.0 ± 0.8 |